Calculated reactions, lowest barriers found (gas phase, electronic energies; reactants and products apart; closed-shell steps only; from a machine-learned potential)

Reactions of CN1NN1OC(=O)F
→ CN1N=N1.O=C(O)F: barrier 62 ± 3 kJ/mol   reaction energy -105 ± 2 kJ/mol
→ C[N-]/[NH+]=N/OC(=O)F: barrier 112 ± 2 kJ/mol   reaction energy -80 ± 2 kJ/mol
→ CN1N=N1.F.O=C=O: barrier 127 ± 2 kJ/mol   reaction energy -150 ± 2 kJ/mol
→ CN(NN=O)C(=O)F: barrier 145 ± 2 kJ/mol   reaction energy -147 ± 2 kJ/mol
→ CN(N=N)OC(=O)F: barrier 155 ± 3 kJ/mol   reaction energy -128 ± 2 kJ/mol
→ CN(N=O)NC(=O)F: barrier 187 ± 2 kJ/mol   reaction energy -168 ± 2 kJ/mol

---

Reactions of C=C(C)ONC.CC1(F)NO1
→ CNO[C@@]1(C)CO[C@](C)(F)N1: barrier 171 ± 9 kJ/mol   reaction energy -318 ± 3 kJ/mol

---

Reactions of C=CCOPO.OC(F)N1CC1
→ OPOCCCOC(F)N1CC1: barrier 214 ± 4 kJ/mol   reaction energy -69 ± 4 kJ/mol
→ C=CCOP(O)N(CC)C(O)F: barrier 243 ± 4 kJ/mol   reaction energy -226 ± 4 kJ/mol
→ C[C@@H](COPO)[C@@](O)(F)N1CC1: barrier 373 ± 4 kJ/mol   reaction energy -120 ± 4 kJ/mol

---

Reactions of COC(O)(O)N(C)/C=C\O
→ COC(=O)N(C)/C=C\O.O: barrier 152 ± 3 kJ/mol   reaction energy -48 ± 3 kJ/mol
→ CN/C=C\O.COC(=O)O: barrier 163 ± 3 kJ/mol   reaction energy -14 ± 3 kJ/mol
→ CN(/C=C\O)C(=O)O.CO: barrier 167 ± 3 kJ/mol   reaction energy -27 ± 3 kJ/mol
→ C/N=C\CO.COC(=O)O: barrier 226 ± 3 kJ/mol   reaction energy 3 ± 3 kJ/mol
→ CO[C@@]1(O)O[C@H](O)CN1C: barrier 292 ± 3 kJ/mol   reaction energy -51 ± 3 kJ/mol

---

Reactions of C=C1CC(O)=C1Br
→ C=C1CC(=O)C1Br: barrier 285 ± 2 kJ/mol   reaction energy -29 ± 2 kJ/mol
→ CC1=C(Br)C(=O)C1: barrier 313 ± 2 kJ/mol   reaction energy -61 ± 2 kJ/mol
→ C=C(C)C(Br)=C=O: barrier 317 ± 2 kJ/mol   reaction energy -34 ± 2 kJ/mol
→ CC1=CC(O)=C1Br: barrier 342 ± 2 kJ/mol   reaction energy 146 ± 2 kJ/mol

---

Reactions of C=C=C=C(C)OC=N
→ C=C(C#CC)NC=O: barrier 107 ± 2 kJ/mol   reaction energy -125 ± 2 kJ/mol
→ C=CC#CC.N=C=O: barrier 198 ± 2 kJ/mol   reaction energy -87 ± 2 kJ/mol
→ C=C=C=C=C.NC=O: barrier 204 ± 3 kJ/mol   reaction energy 44 ± 2 kJ/mol
→ C=C(C#CC)OC=N: barrier 253 ± 2 kJ/mol   reaction energy -40 ± 2 kJ/mol

---

Reactions of CC#CC(Br)C(C)(C)O
→ CC(Br)=C=CC(C)(C)O: barrier 190 ± 9 kJ/mol   reaction energy 10 ± 3 kJ/mol
→ CC(C)=O.CC=C=CBr: barrier 208 ± 3 kJ/mol   reaction energy 69 ± 3 kJ/mol
→ C=C(C)O.CC=C=CBr: barrier 271 ± 3 kJ/mol   reaction energy 115 ± 3 kJ/mol
→ C/C=C1/OC(C)(C)C1Br: barrier 324 ± 3 kJ/mol   reaction energy -25 ± 3 kJ/mol
→ C[C@@H]1OC(C)(C)[C@@H]2[Br+][C-]12: barrier 330 ± 3 kJ/mol   reaction energy 180 ± 3 kJ/mol
→ CC1=CC(Br)C(C)(C)O1: barrier 336 ± 3 kJ/mol   reaction energy -118 ± 3 kJ/mol
→ CC#CCBr.CC(C)=O: barrier 365 ± 3 kJ/mol   reaction energy 58 ± 3 kJ/mol
→ C.CC#CC(Br)C(C)=O: barrier 381 ± 3 kJ/mol   reaction energy 52 ± 3 kJ/mol

---

Reactions of C#CC(C)(C=C)OC(=O)ON
→ C=CC(C)=C=COC(=O)ON: barrier 157 ± 3 kJ/mol   reaction energy -22 ± 3 kJ/mol
→ C#C.C=C=C(C)OC(=O)ON: barrier 293 ± 3 kJ/mol   reaction energy 157 ± 3 kJ/mol